Computed reactions, easiest found (gas phase, no zero-point energy; reactants and products apart; closed-shell steps only; from a machine-learned potential)

BO.CSCC#N
  CSC/C=N/BO   Ea = 20.3 ± 0.5 kcal/mol   ΔE = -31.3 ± 0.5 kcal/mol  (addition)
  C[S+]1[BH2-]N=C(O)C1   Ea = 28.5 ± 0.5 kcal/mol   ΔE = -5.3 ± 0.5 kcal/mol
  N#CCSCBO.[H][H]   Ea = 42.8 ± 0.5 kcal/mol   ΔE = 2.4 ± 0.5 kcal/mol
  CSC(BO)C#N.[H][H]   Ea = 43.0 ± 0.5 kcal/mol   ΔE = -0.4 ± 0.5 kcal/mol
  BOC(=N)CSC   Ea = 51.4 ± 0.5 kcal/mol   ΔE = -4.3 ± 0.5 kcal/mol  (addition)

BO.CN(C)CC#N
  BN=C(O)CN(C)C   Ea = 28.6 ± 0.6 kcal/mol   ΔE = -2.3 ± 0.6 kcal/mol
  CN(C)C(BO)C#N.[H][H]   Ea = 45.3 ± 0.6 kcal/mol   ΔE = 0.7 ± 0.6 kcal/mol
  CN(C[BH2-][OH2+])CC#N   Ea = 54.5 ± 0.6 kcal/mol   ΔE = 13.5 ± 0.6 kcal/mol  (addition)

BO.N#CCCO
  BOCCC#N.O   Ea = 11.7 ± 0.5 kcal/mol   ΔE = -1.1 ± 0.5 kcal/mol
  OB/N=C/CCO   Ea = 17.9 ± 0.5 kcal/mol   ΔE = -30.0 ± 0.5 kcal/mol  (addition)
  N=C(BO)CCO   Ea = 41.1 ± 0.5 kcal/mol   ΔE = -15.2 ± 0.5 kcal/mol  (addition)
  BOC(=N)CCO   Ea = 49.6 ± 0.5 kcal/mol   ΔE = -1.3 ± 0.5 kcal/mol  (addition)

BO.N#CCCC#N
  N#CCC/C=N/BO   Ea = 25.1 ± 0.6 kcal/mol   ΔE = -30.7 ± 0.6 kcal/mol  (addition)
  B=O.N#CCCC=N   Ea = 29.4 ± 0.6 kcal/mol   ΔE = -4.1 ± 0.6 kcal/mol
  BOC(=N)CCC#N   Ea = 51.5 ± 0.6 kcal/mol   ΔE = -3.8 ± 0.6 kcal/mol  (addition)
  BOC#N.CCC#N   Ea = 117.0 ± 0.6 kcal/mol   ΔE = 20.7 ± 0.6 kcal/mol

BO.N#CCOC(F)(F)F
  OB/N=C/COC(F)(F)F   Ea = 19.9 ± 0.7 kcal/mol   ΔE = -34.4 ± 0.7 kcal/mol  (addition)
  N#CC(BO)OC(F)(F)F.[H][H]   Ea = 47.4 ± 0.7 kcal/mol   ΔE = 2.0 ± 0.7 kcal/mol
  BOC(=N)COC(F)(F)F   Ea = 52.1 ± 0.7 kcal/mol   ΔE = -8.8 ± 0.7 kcal/mol  (addition)
  BO.N=C=COC(F)(F)F   Ea = 76.2 ± 0.7 kcal/mol   ΔE = 27.6 ± 0.7 kcal/mol  (hydrogen shift, carried by another molecule)

BO.N#CCc1ccco1
  N#CC[C@H]1C=C[C@H](BO)O1   Ea = 35.2 ± 0.7 kcal/mol   ΔE = -14.8 ± 0.7 kcal/mol  (addition)

CC#N.NO
  CC#N.[NH3+][O-]   Ea = 41.6 ± 0.4 kcal/mol   ΔE = 24.5 ± 0.3 kcal/mol
  CC(=N)ON   Ea = 52.0 ± 0.4 kcal/mol   ΔE = -10.1 ± 0.3 kcal/mol  (addition)
  CC(=N)NO   Ea = 54.2 ± 0.3 kcal/mol   ΔE = -11.1 ± 0.3 kcal/mol  (addition)

N#CCC1CC1.NO
  N=C(CC1CC1)ON   Ea = 52.0 ± 0.6 kcal/mol   ΔE = -11.2 ± 0.6 kcal/mol  (addition)
  N=C(CC1CC1)NO   Ea = 52.5 ± 0.6 kcal/mol   ΔE = -12.2 ± 0.6 kcal/mol  (addition)